Isomers, calculated energies in kcal/mol (electronic energies, gas phase; best shapes found; machine-learned potential, ±0.6 kcal/mol)

CC1(N)CCCC1(N)N  0
C=CC(N)(N)C(C)(C)N  15
CC1NC(C)(C)C1(N)N  19